Computed activation energies (electronic energies, gas phase; relative to separate molecules; from a machine-learned potential, ±3 kJ/mol)

product, barrier (kJ/mol)

# CC1(F)NC1=N.N=CC(O)=S
C[C@]1(F)C(=N)N1[C@@](O)(S)C=N	147  (addition)
N=C1NC1(F)CN/C=C(/O)S	277  (addition)